Computed reactions, easiest found (gas phase, electronic energies; products apart)

CC1=NC(=O)CN=CO1

| product | reaction energy (kcal/mol) | barrier (kcal/mol) |
|---|---|---|
| CC1=NC(=O)CN1C=O | -24.6 ± 0.6 | 42.6 ± 0.6 |
| C/C=N/C(=O)/C=N\C=O | 10.6 ± 0.6 | 55.9 ± 0.7 |
| CC1=NC(O)=CN=CO1 | 11.9 ± 0.6 | 66.2 ± 0.6 |

C=C1N/C1=C(/Cl)OC#N

| product | reaction energy (kcal/mol) | barrier (kcal/mol) |
|---|---|---|
| C=C=C(NC#N)C(=O)Cl | -54.2 ± 0.6 | 47.3 ± 2.1 |
| C=C=[NH+]/[C-]=C(/Cl)OC#N | 31.6 ± 0.7 | 50.6 ± 0.7 |
| C=C=N/C=C(\Cl)OC#N | -23.4 ± 0.6 | 64.5 ± 0.7 |
| C=CC1=NC1(Cl)OC#N | -22.2 ± 0.6 | 66.6 ± 2.1 |
| ClC12OC1=NCC1=C2N1 | 58.3 ± 0.6 | 74.7 ± 0.7 |

C=C(OC)C(C)CN

| product | reaction energy (kcal/mol) | barrier (kcal/mol) |
|---|---|---|
| C/C=C(/C)OC.C=N | 25.6 ± 0.6 | 50.0 ± 0.6 |
| C/C=C(\C)OC.C=N | 23.9 ± 0.6 | 54.0 ± 0.6 |
| C=C(C)C(=C)OC.N | 11.8 ± 0.6 | 70.2 ± 0.6 |
| C#CC(C)CN.CO | 34.7 ± 0.6 | 82.7 ± 0.6 |
| C=C=C(C)CN.CO | 33.6 ± 0.6 | 88.0 ± 0.6 |
| C=C(CC)OC.C=N | 22.9 ± 0.6 | 111.5 ± 0.6 |

CC1=NC(=O)NCN(C)C1=N

| product | reaction energy (kcal/mol) | barrier (kcal/mol) |
|---|---|---|
| CC1=NC(O)=NCN(C)C1=N | 10.3 ± 0.8 | 46.8 ± 0.8 |
| CNCNC(=O)/N=C(/C)C#N | 9.1 ± 0.8 | 63.4 ± 0.8 |
| C=NC(=O)/N=C(/C)C(=N)NC | 18.5 ± 0.8 | 66.0 ± 0.8 |
| CC(N=C=O)C(=N)N(C)C=N | 6.6 ± 0.8 | 68.7 ± 0.8 |
| CC(=N)C(=N)N(C)CN=C=O | 11.6 ± 0.8 | 99.0 ± 0.8 |